Computed reactions and their energies (electronic energies, gas phase; products apart)

Start: C[C@]1(N)SC(=O)[C@@H]1Cl
- CC(=[NH2+])C(Cl)C([O-])=S: energy change 17 ± 1 kcal/mol  (ring opening)
- CC(N)=S.O=C=CCl: energy change 32 ± 1 kcal/mol  (retro-[2+2] cycloaddition)

---

Start: SCc1ccco1
- C1=CC2(CS2)OC1: energy change 17 ± 1 kcal/mol
- C1=COC2(C1)CS2: energy change 16 ± 1 kcal/mol
- [S-]CC1=CCC=[O+]1: energy change 67 ± 2 kcal/mol  ([1,5] hydrogen shift)
- O=C/C=C\C=C/S: energy change 15 ± 1 kcal/mol

---

Start: CS[C@H]1CCO[C@]1(Cl)CC#N
- CSC1CCO/C1=C/C#N.Cl: energy change 13 ± 1 kcal/mol  (loss of hydrogen chloride)
- C=C=N.CSC1=C(Cl)OCC1: energy change 54 ± 1 kcal/mol
- CS[C@@]12CCO[C@]1(Cl)C[C]N2: energy change 38 ± 1 kcal/mol
- CS/C(CCO)=C(/Cl)CC#N: energy change 14 ± 1 kcal/mol
- CS[C@H]1CCO[C@]1(Cl)C=C=N: energy change 27 ± 1 kcal/mol
- CSCCCO/C(Cl)=C\C#N: energy change 20 ± 1 kcal/mol